Lowest calculated barriers found (electronic energies, gas phase; relative to separate molecules; from a machine-learned potential, ±0.9 kcal/mol)

**CCCC(=N)Br.NC1C/C1=N\O**

| product | barrier (kcal/mol) | reaction energy (kcal/mol) |
|---|---|---|
| CCC[C@@H](Br)N[C@]1(N=O)C[C@@H]1N | 30.4 | -17.2 |